Loss of carbon monoxide, calculated (electronic energies, gas phase; products apart; closed-shell steps only; ±2 kJ/mol)

(reaction energy; kJ/mol)
O=CN1C(=O)CC(=O)NC1=O | O=C1CC(O)=NC(=O)N1.[C-]#[O+] | +34
O=C=C(Cl)C=O | O=C=CCl.[C-]#[O+] | +23
O=C(Cl)c1nnco1 | Clc1nnco1.[C-]#[O+] | +41
CCOCC(=O)F | CCOCF.[C-]#[O+] | +47
N#COC(=O)SCCCl | N#COSCCCl.[C-]#[O+] | +119
CCCC(Cl)C=O | CCCCCl.[C-]#[O+] | -4